Computed reactions, easiest found (gas phase, no zero-point energy; relative to separate molecules; products apart, ions in contact; closed-shell steps only; machine-learned potential)

product, barrier, reaction energy (kcal/mol)

Start: CN1OCSCC1(Cl)CCl
CN1OCSC=C1CCl.Cl	30.3 ± 0.7	18.4 ± 0.7  (loss of hydrogen chloride)
CNC(Cl)(CCl)CSC=O	60.3 ± 2.1	-39.1 ± 0.7
CN1OCSC/C1=C\Cl.Cl	60.8 ± 0.7	19.7 ± 0.7  (loss of hydrogen chloride)
C=NC(Cl)(CCl)CSCO	62.8 ± 0.8	-22.9 ± 0.7

* * *

Start: ClCCCl.[CH2-][S+](C)C
C=CCl.C[S+](C)C.[Cl-]	23.2 ± 0.6	-23.2 ± 0.6  (loss of chloride)
C[S+](C)CCCCl.[Cl-]	46.9 ± 0.7	-41.8 ± 0.6  (substitution at carbon)

* * *

Start: CC(C)(C)[N+]#CC=O
CC(C)(C)C#[N+]C=O	44.9 ± 0.6	-6.9 ± 0.6
C#[N+]C(C)(C)C.[C-]#[O+]	66.3 ± 0.6	-13.3 ± 0.6  (loss of carbon monoxide)
CC(C)=[N+]=C(C)C=O	77.2 ± 0.6	-18.1 ± 0.6  ([1,3] shift of a group)
C[N+]1=C=COC1(C)C	84.2 ± 0.6	28.7 ± 0.6
COC=C=[N+]=C(C)C	84.7 ± 2.1	13.5 ± 0.6  ([1,5] shift of a group)

* * *

Start: C=C=C(N)CO.C[Si](N)(O)C=O
C=C(C(=N)CO)[C@@H](O)[Si@@](C)(N)O	7.2 ± 0.8	-41.1 ± 0.8  (addition)
C=CC(=N)CO.C[Si](N)(O)C=O	27.6 ± 0.8	-19.4 ± 0.8
C[Si](N)(O)C/C=C(/N)CO.[C-]#[O+]	27.8 ± 0.8	-47.2 ± 0.8
C#C[C@@](N)(CO)OC[Si@@](C)(N)O	31.5 ± 0.8	-11.6 ± 0.8  (addition)
C=C=C(N)CO[Si](C)(N)O.C=O	32.5 ± 0.8	-29.8 ± 0.8
C/C(O[Si](C)(N)C=O)=C(/N)CO	46.1 ± 0.8	-31.2 ± 0.8  (addition)

* * *

Start: CCN(O)C(C)(C)C[SiH2]C
CCN=O.C[SiH2]CC(C)C	97.5 ± 0.7	23.0 ± 0.7

* * *

Start: C[C@@]12C[C@@H](CN1)[C@@H](F)[C@@]2(N)F
C[C@@]12C[C@@H](CN1)[C@@H](F)C2=N.F	40.6 ± 0.8	15.3 ± 0.8  (loss of hydrogen fluoride)
C[C@@]12C[C@@H](CN1)C(F)=C2F.N	82.9 ± 0.8	36.3 ± 0.8  (loss of ammonia)
C[C@@]1(C(=N)F)C[C@H](CF)CN1	102.0 ± 0.8	8.6 ± 0.8
C[C@H]1C[C@H]([C@@H](F)C(=N)F)CN1	102.7 ± 0.8	10.7 ± 0.8
C=N[C@@]1(C)CC[C@@H](F)[C@@]1(N)F	115.5 ± 0.8	11.7 ± 0.8